Calculated relative energies of isomers, kcal/mol (gas phase, electronic energies; best shapes found; ±0.4 kcal/mol)

C#CCC[NH3+]  0.0
C=C1CC1[NH3+]  8.9
[NH3+]CC1C=C1  18.7

---

CC#CC(C)(C)C=C=O  0.0
C/C=C1/[C@@H]2C(=O)C[C@]12C  0.4
C=C(O)/C=C(\C)C#CC  1.3
CC#CC1(C)C=C(O)C1  11.1

---

C=C1CCC(=O)C1(C)CC  0.0
C=C1CC=C(O)C1(C)CC  10.5
C=C1COC(=C)C1(C)CC  20.5
CC[C@@]1(C)C(=O)[C@H]2C[C@]21C  24.1
C=C(CC=C=O)C(C)CC  25.1
C=C1C[C@@H](C=O)[C@]1(C)CC  27.2

---

CC(C)(C)/C(O)=C/C(=O)O  0.0
CC(C)(C)C(=O)CC(=O)O  3.4
CC(C)(C)C(=O)C=C(O)O  8.9